Isomers by computed energy, kJ/mol (gas phase, electronic energies; best shapes found; machine-learned potential, ±1.7 kJ/mol)

CC(=O)OC1(O)CC=CC1 < C=CC(CC(=O)O)C(C)=O < C=CCCC(=O)OC(C)=O < CC(=O)OC1CC=CCO1 < CC(=O)OC1=CCC(C)O1 < C=CC/C=C(/O)OC(C)=O < C=CCCC(=O)OC(=C)O
0, 20, 26, 45, 54, 94, 109